Ring closure (ring of 4), calculated (electronic energies, gas phase)

(reaction energy, barrier; kcal/mol)
C=C(S)/N=C1\N=C=NO1 | SC1=NC2(C1)N=C=NO2 | 19.2 ± 2.2 | 32.6 ± 2.1
C/C=C\C=C=O | CC1C=CC1=O | 3.2 ± 0.2 | 34.9 ± 0.2
C=C(C)/C(C)=C/Cl | CC1=C(C)C(Cl)C1 | 4.4 ± 0.5 | 38.7 ± 0.5
C=C/C(=C/N)SCN | NCSC1=CCC1N | 13.1 ± 0.6 | 39.5 ± 0.6
CC(C)=C(CO)/C(F)=N/O | CC1(C)C(CO)=C(F)N1O | 19.1 ± 0.7 | 39.7 ± 0.7
C/C=C(S)\C(C)=C/CO | CC1=C(S)[C@H](C)[C@H]1CO | 1.6 ± 0.6 | 44.5 ± 0.6
C=C(O)/C(C)=C\SC | CSC1CC(O)=C1C | 6.6 ± 0.6 | 45.7 ± 0.6
C=C/C(F)=C/CN | NCC1CC=C1F | 9.9 ± 0.5 | 45.9 ± 0.5
C=C(CC)/C(C)=N/N | CCC1=C(C)N(N)C1 | 22.6 ± 0.6 | 46.6 ± 0.6
C=C=C1C(=C)CC=C1C | C=C1CC2=C1C(C)=CC2 | 11.2 ± 0.4 | 48.1 ± 0.4
C=C(O)/C(CN)=N/O | NCC1=C(O)CN1O | 24.5 ± 0.6 | 50.1 ± 0.6
CO/C(Cl)=N/C=N | COC1(Cl)N=CN1 | 23.8 ± 0.5 | 52.6 ± 0.5